Computed reactions, easiest found (gas phase, no zero-point energy; relative to separate molecules; ±2 kJ/mol)

Start: C#CCc1ccco1.C=CO

| product | reaction energy (kJ/mol) | barrier (kJ/mol) | kind |
|---|---|---|---|
| C=C(CC=O)Cc1ccco1 | -195 | 110 | addition |
| C#CC[C@]12C=C[C@H](C[C@@H]1O)O2 | -46 | 115 | [4+2] cycloaddition |
| O=CC/C=C/Cc1ccco1 | -187 | 120 | addition |
| C#CCC1(CC=O)CC=CO1 | -69 | 143 | addition |
| C#CCC1=CCC(OC=C)O1 | -20 | 218 | addition |

* * *

Start: C=C(C)c1ccco1.C=CO

| product | reaction energy (kJ/mol) | barrier (kJ/mol) | kind |
|---|---|---|---|
| C=C(C)[C@]12C=C[C@H](C[C@H]1O)O2 | -34 | 117 | [4+2] cycloaddition |
| C=C(C)C1=CC(CC=O)CO1 | -61 | 154 | addition |
| C=C(C)C1=CCC(CC=O)O1 | -67 | 154 | addition |

* * *

Start: C=CO.COC(=O)c1ccco1

| product | reaction energy (kJ/mol) | barrier (kJ/mol) | kind |
|---|---|---|---|
| COC(=O)[C@]12C=C[C@H](O1)[C@H](O)C2 | -37 | 115 | [4+2] cycloaddition |
| COC(=O)[C@]12C=C[C@H](O1)[C@@H](O)C2 | -30 | 116 | [4+2] cycloaddition |
| COC(=O)C1(CC=O)CC=CO1 | -49 | 150 | addition |
| COC(=O)C1=CCC(CC=O)O1 | -59 | 150 | addition |
| COC(=O)[C@H]1OC=C[C@@H]1CC=O | -44 | 160 | addition |
| COC(=O)C1=CC(CC=O)CO1 | -52 | 161 | addition |
| COC(=O)C1(/C=C/O)C=CCO1 | -2 | 234 | addition |